COC(=O)/C=C/c1ccco1 with 4 partners: lowest calculated barriers found (electronic energies, gas phase; relative to separate molecules; machine-learned potential, ±4 kJ/mol)

| partner | products | barrier (kJ/mol) | reaction energy (kJ/mol) |
|---|---|---|---|
| phosphaethene | COC(=O)[C@H]1C=C2OC=C[C@H]2CP1 | 47 | -106 |
| methyl vinyl ether | COC(=O)[C@H]1C=C2OC=C[C@H]2C[C@H]1OC | 136 | -73 |
| borane | B[C@H]1C=CO[C@@H]1/C=C/C(=O)OC | 30 | -31 |
| phosphine | COC(=O)C(P)/C=C1\CC=CO1 | 185 | -7 |